Lowest calculated barriers found (electronic energies, gas phase; products apart; closed-shell steps only; from a machine-learned potential)

CS(=O)(=O)CC(=N)OCc1ccccc1

| product | barrier (kcal/mol) | reaction energy (kcal/mol) | kind |
|---|---|---|---|
| CS(=O)(=O)/C=C(\N)OCc1ccccc1 | 63 ± 1 | 3 ± 1 | [1,3] hydrogen shift |

---

CN(C)COC(=N)CC#N

| product | barrier (kcal/mol) | reaction energy (kcal/mol) | kind |
|---|---|---|---|
| C=O.CNC.N#CCC#N | 34 ± 1 | 37 ± 1 |  |
| CN(C)CO.N#CCC#N | 69 ± 1 | 17 ± 1 |  |
| CN(C)COC1=NC(=N)C1 | 96 ± 1 | 23 ± 1 |  |
| CN(C)C1OC(=N)CC1=N | 99 ± 1 | -1 ± 1 |  |
| CC#N.CN1COC(=N)C1 | 115 ± 1 | 5 ± 1 |  |

---

N=C(Cc1ccccc1)OCCO

| product | barrier (kcal/mol) | reaction energy (kcal/mol) | kind |
|---|---|---|---|
| C=CO.NC(=O)Cc1ccccc1 | 53 ± 1 | 1 ± 1 |  |
| N=C(OCCO)[C@H]1[C@H]2C=CC=C[C@H]21 | 83 ± 2 | 38 ± 1 |  |
| N=C(/C=C1/C=CC=CC1)OCCO | 95 ± 1 | 31 ± 1 | hydrogen shift |
| OCCOC1=N[C@H]2C=CC=C[C@@H]2C1 | 104 ± 1 | 27 ± 1 |  |
| Cc1ccccc1.N#COCCO | 106 ± 1 | 30 ± 1 |  |

---

CC(=N)OCC(C)(C)C

| product | barrier (kcal/mol) | reaction energy (kcal/mol) | kind |
|---|---|---|---|
| CC(=O)NCC(C)(C)C | 57 ± 1 | -16 ± 1 | [1,3] shift of a group |
| CC#N.CC(C)(C)CO | 64 ± 1 | 12 ± 1 |  |
| C=C(N)OCC(C)(C)C | 71 ± 1 | 16 ± 1 | [1,3] hydrogen shift |
| C=C=N.CC(C)(C)CO | 81 ± 1 | 40 ± 1 |  |
| CC(C)(C)C=O.C[C]N | 90 ± 1 | 56 ± 1 |  |
| CC(=N)CC(C)(C)CO | 102 ± 1 | 5 ± 1 |  |
| C.CC(C)(C)COC#N | 107 ± 1 | 25 ± 1 | loss of methane |

---

CN(C)CC(=N)OCBr

| product | barrier (kcal/mol) | reaction energy (kcal/mol) | kind |
|---|---|---|---|
| Br.C=O.CN(C)CC#N | 39 ± 1 | 25 ± 1 |  |
| CN(C)/C=C(/N)OCBr | 74 ± 1 | 14 ± 1 | [1,3] hydrogen shift |
| CBr.CN1COC(=N)C1 | 83 ± 1 | 4 ± 1 | loss of bromomethane |
| CN(C)C.N#COCBr | 108 ± 1 | 31 ± 1 |  |

---

CCC(=N)OCc1ccncc1

| product | barrier (kcal/mol) | reaction energy (kcal/mol) | kind |
|---|---|---|---|
| C=C1C=CN=CC1NC(=O)CC | 50 ± 1 | 13 ± 1 | [3,3] sigmatropic shift |